Isomers by computed energy, kcal/mol (electronic energies, gas phase; best shapes found; machine-learned potential, ±0.6 kcal/mol)

| isomer | energy |
|---|---|
| CO/C=C/S(C)(=O)=O | 0.0 |
| CO[C]CS(C)(=O)=O | 50.0 |
| C=S(C)(=O)O[C]OC | 76.0 |
| C=S(=O)(O)C[C]OC | 91.4 |
| CS1(=O)(O)C[C]OC1 | 92.3 |